Easiest reactions found, calculated (electronic energies, gas phase; relative to separate molecules; products apart, ions in contact; closed-shell steps only)

CCBr.COO
  Br.CCOOC   Ea = 50 ± 1 kcal/mol   ΔE = +2 ± 1 kcal/mol
  CC[O+](C)O.[Br-]   Ea = 58 ± 1 kcal/mol   ΔE = +38 ± 1 kcal/mol

CC(Br)C(N)=O.COO
  COO[C@@](N)(O)[C@H](C)Br   Ea = 31 ± 1 kcal/mol   ΔE = -3 ± 1 kcal/mol
  COOC(=O)C(C)Br.N   Ea = 34 ± 1 kcal/mol   ΔE = +2 ± 1 kcal/mol

C=COC.CC(Br)C#N
  COC(C)N=C=C(C)Br   Ea = 37 ± 1 kcal/mol   ΔE = +2 ± 1 kcal/mol
  COCCN=C=C(C)Br   Ea = 50 ± 1 kcal/mol   ΔE = +9 ± 1 kcal/mol
  C=C/C(Br)=N\C(C)OC   Ea = 61 ± 1 kcal/mol   ΔE = -6 ± 1 kcal/mol
  C=COCC(=N)C(C)Br   Ea = 90 ± 1 kcal/mol   ΔE = -11 ± 1 kcal/mol

C=COC.CC(Br)CO
  CO[C@@H](C)OC[C@H](C)Br   Ea = 45 ± 1 kcal/mol   ΔE = -20 ± 1 kcal/mol
  CO[C@@H](C)OC[C@@H](C)Br   Ea = 47 ± 1 kcal/mol   ΔE = -20 ± 1 kcal/mol
  CO[C@@H](C)[C@@](C)(Br)CO   Ea = 84 ± 1 kcal/mol   ΔE = -20 ± 1 kcal/mol
  CO[C@@H](O)CC[C@@H](C)Br   Ea = 87 ± 1 kcal/mol   ΔE = -29 ± 1 kcal/mol

C=COC.CCCCBr
  Br.CCCC/C=C\OC   Ea = 44 ± 1 kcal/mol   ΔE = -1 ± 1 kcal/mol
  Br.CCCC/C=C/OC   Ea = 64 ± 1 kcal/mol   ΔE = -2 ± 1 kcal/mol
  CCC[C@@H](Br)[C@@H](C)OC   Ea = 86 ± 1 kcal/mol   ΔE = -23 ± 1 kcal/mol
  CCC[C@@H](Br)[C@H](C)OC   Ea = 87 ± 1 kcal/mol   ΔE = -23 ± 1 kcal/mol
  COC(C)CCCCBr   Ea = 95 ± 1 kcal/mol   ΔE = -22 ± 1 kcal/mol

C#CC(C)Br.C=COC
  COCCC=C=C(C)Br   Ea = 31 ± 1 kcal/mol   ΔE = -24 ± 1 kcal/mol
  CC=C=CC(CBr)OC   Ea = 46 ± 2 kcal/mol   ΔE = -25 ± 1 kcal/mol
  C#C[C@@H](C)C[C@H](Br)OC   Ea = 57 ± 2 kcal/mol   ΔE = -28 ± 1 kcal/mol
  C#C[C@@](C)(Br)[C@H](C)OC   Ea = 69 ± 2 kcal/mol   ΔE = -23 ± 1 kcal/mol